Computed reactions, easiest found (gas phase, no zero-point energy; products apart)

{"reactant": "C/C=C(/[C@@H](C)O)[C@@H](F)Br", "reactions_kj_mol": [{"product": "Br.C=C/C(=C/F)C(C)O", "barrier": 156, "reaction_energy": 82, "error": 3, "type": "loss of hydrogen bromide"}, {"product": "Br.C=C/C(=C\\F)C(C)O", "barrier": 181, "reaction_energy": 79, "error": 3, "type": "loss of hydrogen bromide"}, {"product": "C=C/C(=C/C)C(F)Br.O", "barrier": 308, "reaction_energy": 54, "error": 3, "type": "loss of water"}, {"product": "CC[C@@]1([C@@H](F)Br)O[C@@H]1C", "barrier": 320, "reaction_energy": 39, "error": 3}]}


{"reactant": "C#CCB(C)O", "reactions_kj_mol": [{"product": "C=C=CB(C)O", "barrier": 130, "reaction_energy": -13, "error": 2, "type": "[1,3] shift of a group"}, {"product": "C=C=C.CB=O", "barrier": 152, "reaction_energy": 55, "error": 2}, {"product": "C#CC.CB=O", "barrier": 277, "reaction_energy": 49, "error": 2}, {"product": "C=C1CB(O)C1", "barrier": 286, "reaction_energy": 6, "error": 9}]}